Calculated reaction energies (gas phase, no zero-point energy; reactants and products apart; closed-shell steps only)

CNC1=C(N)CC(C)=C1C
  CNC1=C(C)C(C)=CC1N   ΔE 2.8 ± 0.7 kcal/mol

CCC1(C)OCC1=O
  CC[C@@]12CO[C@]1(C)O2   ΔE 23.3 ± 0.3 kcal/mol
  C=C(CC)C(=O)CO   ΔE -8.3 ± 0.3 kcal/mol
  C/C=C(/C)C(=O)CO   ΔE -8.0 ± 0.3 kcal/mol
  CCC1(C)OC=C1O   ΔE 19.4 ± 0.3 kcal/mol
  C=O.CCC1(C)[C]O1   ΔE 72.8 ± 0.3 kcal/mol
  CCC(C)=O.[C]1CO1   ΔE 65.7 ± 0.3 kcal/mol

N/C=N\N/C(N)=C/ON
  N/C=N\N=C(/N)CON   ΔE -19.9 ± 0.6 kcal/mol
  N=C1NN[C@@H](N)[C@@H]1ON   ΔE -11.1 ± 0.6 kcal/mol

C=C1S[C@@]1(C)C[C@H](C)O
  C[C@H](O)C[C@@]1(C)CC1=S   ΔE 9.2 ± 0.6 kcal/mol
  C=CCC1(C)SC1=C.O   ΔE 14.9 ± 0.6 kcal/mol
  C#C[C@@](C)(S)C[C@H](C)O   ΔE 14.5 ± 0.6 kcal/mol

C=C1CC12NO2.CC1=CC=NC1
  CC1=C[C@@H](C[C@H]2C[C@@]23NO3)N=C1   ΔE -37.9 ± 0.8 kcal/mol
  CC1=C[C@@H](C[C@@H]2C[C@@]23NO3)N=C1   ΔE -37.3 ± 0.8 kcal/mol
  CC1=CN=C[C@@H]1[C@@]1(C)C[C@@]12NO2   ΔE -36.7 ± 0.8 kcal/mol
  C=C1CN=C[C@@H]1[C@]1(C)C[C@]12NO2   ΔE -31.1 ± 0.8 kcal/mol
  C[C@@]1(CC2=C[C@]23NO3)CC=NC1   ΔE -17.0 ± 0.8 kcal/mol

CCN(/C(N)=C/O)N(C)C
  C=NC.CC/N=C(/N)CO   ΔE -11.5 ± 0.7 kcal/mol
  C=C.CN(C)/N=C(\N)CO   ΔE 5.3 ± 0.7 kcal/mol
  CC[NH+](/C([NH-])=C/O)N(C)C   ΔE 39.5 ± 0.7 kcal/mol
  CCC(O)/C(N)=N/N(C)C   ΔE -23.0 ± 0.7 kcal/mol

CC[C@@H]1C[C@]1(C)S
  CCC(C)C(C)=S   ΔE -10.6 ± 0.5 kcal/mol
  C=C(C)C(S)CC   ΔE -6.8 ± 0.5 kcal/mol
  C=C(CC)C(C)S   ΔE -5.5 ± 0.5 kcal/mol
  C=C1CC1CC.S   ΔE 33.3 ± 0.5 kcal/mol

C#CC[C+]1CCC1COC
  C#C/C=C1\CCC1C[OH+]C   ΔE -10.8 ± 0.4 kcal/mol

C=C=C/C=C/C.SC1NC=CO1
  C=C1C=C[C@@H](C)[C@@H]2O[C@@H](S)N[C@H]12   ΔE -58.3 ± 0.8 kcal/mol
  C=C([CH-]/C=C/C)[NH+]1C=COC1S   ΔE 23.8 ± 0.8 kcal/mol
  C=C[C@@H](/C=C/C)[C@H]1C=N[C@H](S)O1   ΔE -39.5 ± 0.8 kcal/mol
  C=C(/C=C\CC)SC1NC=CO1   ΔE -30.9 ± 0.8 kcal/mol
  C#C[C@@H](/C=C/C)[C@@H]1CO[C@@H](S)N1   ΔE -19.7 ± 0.8 kcal/mol

CC(Cl)(Br)BO.Cc1c[nH]sc1=O
  C[C@@H]1C(=O)SN[C@H]1OB[C@@](C)(Cl)Br   ΔE 0.8 ± 0.9 kcal/mol
  Br.C=C(Cl)BO.CC1C=NSC1=O   ΔE 19.6 ± 0.9 kcal/mol
  C[C@@]1(OB[C@](C)(Cl)Br)CNSC1=O   ΔE 1.8 ± 0.9 kcal/mol

CCC(C)(CNC)NC
  CC/C(C)=C\NC.CN   ΔE 15.0 ± 0.6 kcal/mol
  C.CC/C(CNC)=N\C   ΔE 13.6 ± 0.6 kcal/mol
  C/N=C(\C)CNC.CC   ΔE 14.8 ± 0.6 kcal/mol
  C/N=C(/C)CNC.CC   ΔE 16.5 ± 0.6 kcal/mol
  C=NC.CCC(C)NC   ΔE 20.5 ± 0.6 kcal/mol

C#COP(Cl)C#CC(=O)C#N
  N#CC(=O)C(=C=PCl)C=C=O   ΔE -38.2 ± 0.8 kcal/mol